Loss of methanethiol: 6 computed examples (gas phase, electronic energies; products apart; closed-shell steps only; machine-learned potential)

reaction energy, barrier in eV
CC/C(C)=C(/O)SC → CCC(C)=C=O.CS: 0.79 ± 0.02, 2.05 ± 0.02
COC(C)(S)SC → C=C(S)OC.CS: 1.04 ± 0.02, 2.57 ± 0.02
C=C(SSC)C(C)S → CC1SCC1=S.CS: 0.93 ± 0.02, 2.49 ± 0.09
CSC(=N)CC(C)SN → CC(C=C=N)SN.CS: 1.58 ± 0.03, 3.14 ± 0.03
CN/C(=C\C(C)=N)SC → CN=C=CC(C)=N.CS: 1.37 ± 0.03, 3.06 ± 0.03
CSC(C)O/N=C\N → C=CO/N=C\N.CS: 1.05 ± 0.02, 2.74 ± 0.02